Computed barriers for different R in [R]CN=C with hydrogen sulfide (addition) (electronic energies, gas phase; relative to separate molecules; lowest routes found)

R = mercapto: C=NCS.S → SCNCS

| R | barrier (eV) | reaction energy (eV) |
|---|---|---|
| isopropyl | 0.96 ± 0.02 | -0.74 ± 0.02 |
| ethyl | 1.01 ± 0.02 | -0.73 ± 0.02 |
| H | 1.04 ± 0.01 | -0.75 ± 0.01 |
| vinyl | 1.06 ± 0.02 | -0.79 ± 0.02 |
| hydroxymethyl | 1.07 ± 0.02 | -0.72 ± 0.02 |
| 2-thienyl | 1.13 ± 0.03 | -0.80 ± 0.03 |
| mercapto | 1.13 ± 0.02 | -0.73 ± 0.02 |
| 4-cyanophenyl | 1.18 ± 0.04 | -0.78 ± 0.04 |